Addition, calculated (gas phase, no zero-point energy; relative to separate molecules; closed-shell steps only; ±0.8 kcal/mol)

reaction energy in kcal/mol
CC(=O)CP.CN1CSC1=O | C/C(=C/P)OC1(O)SCN1C | +21
CC(=N)CCl.CC(F)C=C=N | CC(F)C[C]NCC(=N)CCl | +11
C#CC(S)CC.NC1(Cl)C=CC1 | CCC(S)=C=C[C@H]1C[C@](N)(Cl)C1 | -35
C=C(S)SC.CB/C=C(\N)O | CB/C=C(\N)OCC(S)SC | -10
CC1=C(Cl)SC1.S=C1C=CCO1 | CC1=CS[C@@]1(Cl)[C@H]1COC(=S)C1 | -21
C=C(N)C(S)Cl.O=N[C@@H]1C2=C[C@H]21 | C[C@@](N)([C@H](S)Cl)[C@@H]1C2=C(N=O)[C@@H]21 | -18
C=CC(=O)CBr.CNNCO | C=CC(O)(CBr)OCNNC | -5
CC(N)[SiH3].Fn1sccc1=S | CC(N)[SiH2]SC1=CCSN1F | -41
C/C=C1\CC1Cl.C=C1C2NN12 | C=C[C@@]1(C[C@H]2[C@@H]3NN23)C[C@H]1Cl | -44
BrC1=NOCC1.FC(Br)C1=CC1 | F/C(Br)=C1/C[C@@H]1N1OCC[C@@H]1Br | -22